Calculated reaction energies (gas phase, electronic energies; products apart, ions in contact; closed-shell steps only)

**C=C=C=N[C@@H]1SC[C@@H]1N**
* C=C=C/N=C/SCC=N, energy change -10.3 ± 0.6 kcal/mol
* C=C=C/N=C\S/C=C/N, energy change -8.9 ± 0.6 kcal/mol
* C=C=C1N[C@H]2CS[C@H]2N1, energy change -17.6 ± 0.7 kcal/mol

**C=CC(=N)CS**
* C=CC1(N)CS1, energy change 1.5 ± 0.4 kcal/mol
* N=C1CCSC1, energy change -16.2 ± 0.4 kcal/mol
* CC1SCC1=N, energy change -3.6 ± 0.4 kcal/mol
* C/C=C(/[NH-])C=[SH+], energy change 48.7 ± 2.0 kcal/mol  ([1,4] hydrogen shift)
* C=C=C(N)CS, energy change 16.2 ± 0.4 kcal/mol  ([1,3] hydrogen shift)
* C=CC#N.[CH2-][SH2+], energy change 72.6 ± 0.4 kcal/mol
* C=CC#N.CS, energy change 8.0 ± 0.4 kcal/mol  (loss of methanethiol)

**C#CC(=N)C(C)C**
* C=C=C=N.C=CC, energy change 36.0 ± 0.5 kcal/mol  (loss of propene)
* C#C[C@@]1(N)C[C@@H]1C, energy change 13.3 ± 0.5 kcal/mol
* C=C1CC(C)C1=N, energy change -9.1 ± 0.5 kcal/mol
* C#C.CC(C)=C=N, energy change 35.5 ± 0.5 kcal/mol  (loss of acetylene)
* C#CC#N.CCC, energy change 11.0 ± 0.5 kcal/mol

**O=C=C=NC1O[SiH2]1**
* O=C=C1N=CO[SiH2]1, energy change -72.3 ± 0.5 kcal/mol  ([1,3] shift of a group)

**C=C1CCCN1ON=N**
* C=C1CCCN1[O-].N#[NH+], energy change 3.5 ± 2.1 kcal/mol  (dissociation)
* C=C1CCC=N1.NN=O, energy change -22.5 ± 0.6 kcal/mol
* C=CC/C(C)=N/ON=N, energy change 1.7 ± 0.6 kcal/mol

**N=C[C@@H]1CO[C@H]1N**
* C=CC=N.NC=O, energy change -9.5 ± 0.5 kcal/mol  (retro-[2+2] cycloaddition)
* C=O.N=C/C=C/N, energy change 8.7 ± 0.5 kcal/mol  (retro-[2+2] cycloaddition)
* N=COC/C=C/N, energy change -9.7 ± 0.5 kcal/mol
* N=CC(C=N)CO, energy change -4.9 ± 0.5 kcal/mol